Partners for N=C=NCCC(=O)O: lowest computed barriers found (electronic energies, gas phase; relative to separate molecules; products in contact; closed-shell steps only; machine-learned potential, ±0.7 kcal/mol)

| partner | products | barrier (kcal/mol) | reaction energy (kcal/mol) |
|---|---|---|---|
| hydrogen bromide | N=C(Br)NCCC(=O)O | 8.0 | -22.3 |
| hydrogen chloride | N/C(Cl)=N/CCC(=O)O | 10.4 | -17.9 |
| formonitrile oxide | O=C(O)CC/N=c1/[nH]cno1 | 18.8 | -51.8 |
| phenol | N=C(NCCC(=O)O)C1C=CC=CC1=O | 24.7 | -4.6 |
| methanol | COC(=N)NCCC(=O)O | 33.8 | -27.5 |
| hydrogen peroxide | N=C(NCCC(=O)O)OO | 35.4 | -26.6 |
| dimethylamine | C[NH2+]C.N#CNC/C=C(\[O-])O | 37.1 | 7.2 |
| silane | N=C=NCCC(O)O[SiH3] | 40.0 | -22.7 |
| trimethylamine | CN(C)CC(=N)NCCC(=O)O | 72.3 | -24.7 |
| trimethylphosphine | CP(C)CC(O)(O)CCN=C=N | 79.2 | 1.7 |